Calculated start, saddle point and product (gas phase, no zero-point energy; from a machine-learned potential, ±2 kJ/mol)

CN=C=C(C)C[SiH3] → C/N=C/C1(C)C[SiH2]1

Start (Å)
C 2.74 -0.80 -0.21
N 1.88 0.37 -0.40
C 0.67 0.22 -0.54
C -0.64 0.17 -0.69
C -1.25 0.04 -2.06
C -1.56 0.23 0.50
Si -0.74 0.44 2.17
H 3.49 -0.81 -1.00
H 3.26 -0.68 0.74
H 2.18 -1.73 -0.21
H -1.83 -0.88 -2.13
H -0.49 0.03 -2.84
H -1.93 0.87 -2.25
H -2.17 -0.68 0.53
H -2.27 1.06 0.36
H 0.20 -0.67 2.43
H -1.78 0.44 3.22
H 0.01 1.72 2.23

Saddle point (Å), 190 kJ/mol above the start
C 2.66 -0.99 0.13
N 1.64 -0.22 -0.56
C 0.46 -0.26 -0.09
C -0.82 0.07 -0.55
C -1.06 0.45 -1.97
C -1.94 0.06 0.47
Si -0.76 0.63 1.75
H 3.64 -0.64 -0.18
H 2.58 -0.86 1.22
H 2.60 -2.06 -0.09
H -1.90 -0.11 -2.39
H -0.17 0.26 -2.56
H -1.30 1.51 -2.05
H -2.46 -0.88 0.60
H -2.67 0.84 0.24
H 0.37 -0.60 1.08
H -0.62 0.06 3.10
H -0.49 2.07 1.73

Product (Å), -1 kJ/mol from the start
C 2.15 -2.03 -0.59
N 1.27 -0.90 -0.81
C 0.43 -0.64 0.11
C -0.52 0.48 0.03
C -0.59 1.19 -1.31
C -1.88 0.22 0.74
Si -0.82 1.45 1.60
H 3.18 -1.69 -0.64
H 1.98 -2.53 0.37
H 2.01 -2.75 -1.39
H -0.93 0.49 -2.07
H 0.39 1.55 -1.60
H -1.28 2.03 -1.27
H -2.00 -0.77 1.17
H -2.75 0.55 0.18
H 0.39 -1.25 1.03
H -0.14 1.06 2.83
H -1.13 2.88 1.47

Bond lengths, start to saddle to product (Å; atoms in order): Si7–H16 1.48, 1.80, 3.01; C3–H16 3.14, 1.22, 1.10; C4–Si7 2.88, 2.36, 1.87


C/C=C(/CCBr)OC → Br.C=C/C(=C/C)OC (loss of hydrogen bromide)

Start (Å)
C -2.29 0.65 -0.39
C -1.16 -0.10 0.23
C 0.12 0.25 0.14
C 1.29 -0.46 0.77
C 0.97 -1.71 1.57
Br 0.12 -1.31 3.28
O 0.50 1.40 -0.52
C 0.92 1.17 -1.85
H -2.89 0.01 -1.03
H -1.93 1.49 -0.98
H -2.96 1.05 0.38
H -1.41 -0.97 0.83
H 1.99 -0.75 -0.01
H 1.82 0.25 1.41
H 0.29 -2.37 1.04
H 1.87 -2.25 1.83
H 1.23 2.13 -2.25
H 0.11 0.77 -2.46
H 1.77 0.48 -1.89

Saddle point (Å), 235 kJ/mol above the start
C -2.29 1.11 -0.16
C -1.19 0.25 0.38
C 0.08 0.32 -0.00
C 1.15 -0.53 0.58
C 0.95 -1.87 0.94
Br 0.31 -1.54 3.49
O 0.52 1.28 -0.88
C 1.16 0.77 -2.04
H -3.10 0.49 -0.55
H -1.93 1.76 -0.95
H -2.72 1.72 0.63
H -1.43 -0.44 1.18
H 2.17 -0.18 0.50
H 0.94 -0.57 1.81
H -0.02 -2.33 0.84
H 1.76 -2.48 1.29
H 1.43 1.63 -2.64
H 0.49 0.12 -2.60
H 2.07 0.22 -1.79

Product (Å), 62 kJ/mol from the start
C -2.23 1.11 -0.06
C -1.12 0.21 0.37
C 0.13 0.26 -0.10
C 1.21 -0.64 0.34
C 1.05 -1.94 0.60
Br 0.04 -0.84 4.10
O 0.51 1.27 -0.95
C 1.12 0.81 -2.15
H -3.09 0.53 -0.40
H -1.91 1.77 -0.86
H -2.57 1.73 0.78
H -1.33 -0.53 1.14
H 2.19 -0.18 0.46
H 0.54 -0.98 2.78
H 0.10 -2.43 0.45
H 1.88 -2.54 0.97
H 1.37 1.70 -2.73
H 0.43 0.18 -2.72
H 2.03 0.25 -1.94

Bond lengths, start to saddle to product (Å; atoms in order): C4–H14 1.09, 1.25, 2.55; C5–Br6 1.95, 2.65, 3.81; Br6–H14 2.97, 2.04, 1.42


COC(=S)CS(C)=O → CO/C([S-])=C/[S+](C)O ([1,3] hydrogen shift)

Start (Å)
C -0.29 0.04 -0.86
C -0.42 1.05 0.24
S -1.85 1.63 0.76
O 0.77 1.35 0.73
C 0.83 2.22 1.86
S -0.74 -1.59 -0.17
C -0.29 -2.51 -1.65
O 0.28 -1.92 0.85
H 0.74 -0.02 -1.21
H -0.99 0.26 -1.66
H 1.88 2.36 2.06
H 0.33 3.16 1.64
H 0.32 1.75 2.71
H -0.46 -3.56 -1.43
H -0.92 -2.19 -2.48
H 0.76 -2.34 -1.87

Saddle point (Å), 175 kJ/mol above the start
C 0.18 -0.39 -0.21
C -0.13 0.82 0.55
S -1.31 0.95 1.68
O 0.75 1.78 0.24
C 0.69 3.00 0.98
S -1.00 -1.69 -0.09
C -0.67 -2.51 -1.65
O -0.06 -2.44 0.93
H 0.68 -1.47 0.66
H 0.61 -0.23 -1.19
H 1.49 3.61 0.58
H -0.28 3.48 0.83
H 0.83 2.80 2.04
H -1.07 -3.51 -1.57
H -1.18 -1.96 -2.44
H 0.41 -2.53 -1.82

Product (Å), 56 kJ/mol from the start
C 0.06 -0.16 -0.61
C -0.02 0.88 0.32
S -0.81 0.70 1.80
O 0.59 2.01 -0.06
C 0.58 3.11 0.84
S -0.88 -1.48 -0.21
C -0.50 -2.59 -1.55
O -0.12 -2.43 0.92
H -0.19 -1.90 1.73
H 0.78 -0.20 -1.41
H 1.21 3.86 0.37
H -0.43 3.48 0.97
H 0.98 2.82 1.81
H -0.95 -3.54 -1.31
H -0.93 -2.17 -2.45
H 0.58 -2.69 -1.64

Bond lengths, start to saddle to product (Å; atoms in order): C1–H9 1.09, 1.47, 2.93; O8–H9 2.84, 1.26, 0.97